Calculated reaction energies (gas phase, electronic energies; products apart; closed-shell steps only; ±0.6 kcal/mol)

From CCC(C)(C)C1=CCN1

| product | reaction energy (kcal/mol) |
|---|---|
| C=CC(=N)C(C)(C)CC | -15.7 |
| C=C.CC(C)=C1CCN1 | 21.4 |

* * *

From CS[C@@H]1CC=C(C)[C@H]1C

| product | reaction energy (kcal/mol) |
|---|---|
| CC1=CC=CC1C.CS | 20.4 |
| CS[C@@H]1C[C@@H]2[C@@H](C)[C@@]21C | 29.3 |
| C.CSC1C=CC(C)=C1 | 18.8 |
| CS[C@@H]1CC[C@@]2(C)C[C@@H]12 | 7.3 |

* * *

From CCC(NC)OCCF

| product | reaction energy (kcal/mol) |
|---|---|
| CC/C=N/C.OCCF | 11.9 |
| C=COC(CC)NC.F | 7.3 |
| C/C=C/OCCF.CN | 21.4 |
| CCC=N.COCCF | 18.9 |